Computed reactions, easiest found (gas phase, no zero-point energy; products apart; closed-shell steps only; ±0.8 kcal/mol)

# C=C(ON)C(C)(C)O
→ C.C=C(ON)C(C)=O: barrier 86.8 kcal/mol, ΔE = 8.2 kcal/mol
→ C=CON.CC(C)=O: barrier 89.4 kcal/mol, ΔE = 12.4 kcal/mol

# CCOC(C)(C#N)C#CC=O
→ CC(=C=CC=O)C#N.CC=O: barrier 42.9 kcal/mol, ΔE = -5.1 kcal/mol
→ CC(=C=N)C#CC=O.CC=O: barrier 58.9 kcal/mol, ΔE = 21.5 kcal/mol
→ C#N.CCOC(C)=C=C=C=O: barrier 68.7 kcal/mol, ΔE = 25.4 kcal/mol
→ CCOC1(C)C(=N)C1=C=C=O: barrier 69.2 kcal/mol, ΔE = 41.9 kcal/mol
→ CC(=C=C=C=O)C#N.CCO: barrier 72.7 kcal/mol, ΔE = 12.8 kcal/mol
→ CCOC1(C#N)CC1=C=CO: barrier 76.9 kcal/mol, ΔE = 22.8 kcal/mol

# C=CC(N)(Cl)OC
→ C=CC(=N)OC.Cl: barrier 14.5 kcal/mol, ΔE = 3.9 kcal/mol
→ C=CC(=N)Cl.CO: barrier 61.9 kcal/mol, ΔE = 12.4 kcal/mol
→ C=CC(=O)Cl.CN: barrier 70.8 kcal/mol, ΔE = 2.8 kcal/mol